Isomers by computed energy, kJ/mol (gas phase, electronic energies; best shapes found; ±3 kJ/mol)

| isomer | energy |
|---|---|
| CO/C(C=N)=C/CO | 0 |
| CO/C(C=N)=C\CO | 26 |
| COC1=CNC1CO | 84 |

| isomer | energy |
|---|---|
| C/N=C1\OC(=N)CC1Cl | 0 |
| CN1N=CCC(Cl)C1=O | 24 |
| C/N=C1\ON=CCC1Cl | 168 |
| CNC1=C(Cl)CC=NO1 | 190 |

| isomer | energy |
|---|---|
| CCC1=C(S)CCN(N)S1 | 0 |
| CCC(S)C(=S)C/C=N\N | 7 |
| CCC1SN(N)CCC1=S | 10 |
| CCC(S)C(=S)CCN=N | 26 |
| CCC(=S)C(CC)SN=N | 29 |
| C/C=C/SN(N)CCC=S | 101 |
| CCC1S[NH+](N)CC=C1[S-] | 151 |

| isomer | energy |
|---|---|
| CSCC(=O)N(C)O | 0 |
| CS/C=C(/O)N(C)O | 100 |
| CN([O-])C(=O)[S+](C)C | 146 |

| isomer | energy |
|---|---|
| C/C=C/C1=C(C)C(F)=NC1 | 0 |
| CC=C=C1CNC(F)=C1C | 122 |
| CC=C=C1CN2[C@H](F)[C@]12C | 277 |

| isomer | energy |
|---|---|
| O=C1S[C@H]2C[C@]1(Br)O[C@H]2Cl | 0 |
| O=C(Cl)C1(Br)CC=C(S)O1 | 42 |
| O=C(Cl)C1(Br)CC(S)=CO1 | 45 |
| O=C(Cl)[C@]1(Br)C=C[C@H](S)O1 | 46 |
| O=C(Cl)[C@]1(Br)C[C@@H]2S[C@@H]2O1 | 47 |
| O=C(Cl)C(=O)CC(Br)C=S | 50 |
| O=CC1CC(Br)=C(Cl)OS1 | 128 |

| isomer | energy |
|---|---|
| CC(C)=C/C=C\Br | 0 |
| C=C/C=C(\C)CBr | 1 |
| C=C/C=C(/C)CBr | 2 |
| C=C(C)/C=C\CBr | 15 |
| CC1(C)C=CC1Br | 42 |
| C[C@H]1C[C@@H]1/C=C/Br | 50 |

| isomer | energy |
|---|---|
| S=C=CC/C=C/Cl | 0 |
| S=C=C1CC1CCl | 47 |
| S=C(Cl)[C@@]12C[C@@H]1C2 | 50 |
| SC#CC/C=C/Cl | 51 |
| SC#CC/C=C\Cl | 51 |
| S=C1C/C1=C/CCl | 82 |

| isomer | energy |
|---|---|
| O=C/C(F)=C\CCl | 0 |
| OC1=C(F)C1CCl | 192 |
| O[C]/C(F)=C/CCl | 196 |
| O[C]/C(F)=C\CCl | 196 |
| O/C([C]F)=C/CCl | 234 |

| isomer | energy |
|---|---|
| C[C@@](F)(/C(Cl)=N\O)[C@H]1CS1 | 0 |
| C[C@](F)([C@H]1CS1)[C@H](Cl)N=O | 49 |
| C[C@](F)(/C=C/S)[C@H](Cl)N=O | 62 |
| C=C(S)[C@](C)(F)[C@H](Cl)N=O | 62 |